Addition, calculated (gas phase, no zero-point energy; relative to separate molecules; closed-shell steps only)

barrier, reaction energy in kcal/mol
C=[N+](C)[O-].NCCCCl>>CN(O)CC(CN)CCl  44.5 ± 0.6  -20.2 ± 0.6
C#N.C[Si](C)(C)CCCl>>C[Si](C)(CC=N)CCCl  90.8 ± 0.7  -9.4 ± 0.6
C=[N+](C)[O-].CCCCl>>CN(O)CCCCCl  47.3 ± 0.6  -19.5 ± 0.6
BC.CC(Cl)c1ccncc1>>BC[C@H]1C=C([C@@H](C)Cl)CC=N1  55.7 ± 0.8  8.6 ± 0.8
C=CCCCCl.F>>CC(F)CCCCl  41.5 ± 0.5  -17.2 ± 0.5
CSC(=S)Cl.O=c1so/c(=N\O)s1>>CS[C@H](Cl)S[C@@]1(N=O)OSC(=O)S1  39.7 ± 0.9  10.8 ± 0.9
CC(Cl)CC(=O)O.NN>>CC(Cl)CC(O)(O)NN  39.1 ± 0.6  -3.0 ± 0.6
C=CC(=C)OC.[SiH3]CCCl>>C=C(OC)[C@H](C)[C@@H]([SiH3])CCl  86.4 ± 0.7  -20.6 ± 0.7
C=COC.CC(Cl)c1ccncc1>>CO[C@H](C)[C@](C)(Cl)c1ccncc1  72.7 ± 2.2  -22.5 ± 0.9
Br.CC(Cl)c1ccccc1>>C[C@H](Cl)C1=C[C@H](Br)CC=C1  41.8 ± 0.8  11.4 ± 0.8
C[Si](C)(C)CCCl.O=CO>>C[Si](C)(C)CC(Cl)C(O)O  80.9 ± 0.7  -1.6 ± 0.7
C=CC(=C)C.CC(=O)CCCl>>C=C[C@H](C)C[C@H](CCl)C(C)=O  78.3 ± 0.8  -18.4 ± 0.8
F/C(S)=C1\CN1.O=C(F)ON1NN1S>>O[C@](F)(ON1NN1S)[C@]1(C(F)=S)CN1  24.6 ± 1.0  -30.6 ± 1.0
C=[N+](C)[O-].CN(C)CCCl>>CN(O)CC(CCl)N(C)C  45.3 ± 0.7  -19.2 ± 0.7
Cc1ccc(C(C)Cl)cc1.Cl>>CC1=C[C@H](Cl)[C@@H]([C@H](C)Cl)C=C1  46.4 ± 0.8  14.9 ± 0.8